Lowest calculated barriers found (electronic energies, gas phase; products apart; closed-shell steps only)

Reactions of CC(=O)C(C)(C)C(C)(C)C

| product | reaction energy (eV) | barrier (eV) | kind |
|---|---|---|---|
| C=C(C)C.CC(C)=C(C)O | 1.29 ± 0.02 | 2.50 ± 0.02 |  |
| C=C(O)C(C)(C)C(C)(C)C | 0.52 ± 0.02 | 2.91 ± 0.02 | [1,3] hydrogen shift |
| CC(C)(C)C(C)(C)CC=O | 0.31 ± 0.02 | 3.77 ± 0.09 |  |
| C=C(C)C.CC(=O)C(C)C | 0.82 ± 0.02 | 4.01 ± 0.02 |  |


Reactions of ONc1cc(=S)o[nH]1

| product | reaction energy (eV) | barrier (eV) | kind |
|---|---|---|---|
| N=C(/C=C1\OS1)NO | 0.67 ± 0.02 | 1.37 ± 0.02 | [1,5] shift of a group |
| [O-]NC1=[NH+]OC(=S)C1 | 0.65 ± 0.02 | 1.90 ± 0.02 | [1,4] hydrogen shift |
| O/N=C(\C=C=S)NO | 0.84 ± 0.02 | 2.38 ± 0.02 |  |
| ONC1(C=C=S)NO1 | 1.66 ± 0.02 | 2.69 ± 0.03 | [1,3] shift of a group |
| ONc1cc(S)on1 | -0.28 ± 0.02 | 3.46 ± 0.03 | [1,5] hydrogen shift |


Reactions of CC1NCN1C#N

| product | reaction energy (eV) | barrier (eV) | kind |
|---|---|---|---|
| C/C=[NH+]/CN=C=[N-] | 0.74 ± 0.02 | 1.34 ± 0.02 | ring opening |
| C=NC#N.CC=N | 0.39 ± 0.02 | 1.39 ± 0.02 | retro-[2+2] cycloaddition |
| C/C=N\C#N.C=N | 0.32 ± 0.02 | 1.51 ± 0.02 | retro-[2+2] cycloaddition |